Calculated reactions (gas phase, electronic energies; reactants and products apart; closed-shell steps only; from a machine-learned potential)

NC[N:3](C(Br)=[C:4]=O)[NH:2][CH3:1] → NC/[N:3]=C(/Br)[CH:4]=O.[CH2:1]=[NH:2] (fragmentation): broken C1-H5, N2-N3; formed C4-H5; barrier 143 ± 3 kJ/mol   ΔE = -50 ± 3 kJ/mol

CNN(C[NH2:1])C(Br)=[C:2]=[O:3] → CNN1C[NH:1][C:2]([OH:3])=C1Br (rearrangement): broken N1-H4; formed N1-C2, O3-H4; barrier 155 ± 3 kJ/mol   ΔE = -43 ± 3 kJ/mol

CNN(C[NH2:1])[C:2](Br)=[C:3]=O → CNN1C[NH:1][C:3](=O)[CH:2]1Br (rearrangement): broken N1-H4; formed N1-C3, C2-H4; barrier 213 ± 3 kJ/mol   ΔE = -179 ± 3 kJ/mol

CN[N:1](C(Br)=[C:3]=O)[CH2:2]N → CN/[N:1]=C(\Br)[C:3](=O)[CH2:2]N ([1,3] shift of a group): broken N1-C2; formed C2-C3; barrier 230 ± 9 kJ/mol   ΔE = -139 ± 3 kJ/mol

CCC(F)(C#CBr)O[C:1]1=C[S:2]1 → CCC(F)(C#CBr)[O+]=[C:1]=C[S-:2] (ring opening): broken C1-S2; barrier 61 ± 4 kJ/mol   ΔE = 57 ± 3 kJ/mol

CCC(F)(C#CBr)[O:1][C:2]1=[CH:3][S:4]1 → CCC(F)(C#CBr)[O:1][CH:3]=[C:2]=[S:4] (rearrangement): broken O1-C2, C3-S4; formed O1-C3; barrier 152 ± 3 kJ/mol   ΔE = -107 ± 3 kJ/mol

C=NC(C)C([NH2:1])=[S:2] → C=NC(C)C(=[NH:1])[SH:2] ([1,3] hydrogen shift): broken N1-H3; formed S2-H3; barrier 170 ± 2 kJ/mol   ΔE = 53 ± 2 kJ/mol

C[CH:3](C(N)=[S:4])[N:2]=[CH2:1] → C/[CH:3]=C(\N)[SH:4].[CH:1]#[N:2] (loss of hydrogen cyanide): broken C1-H5, N2-C3; formed S4-H5; barrier 213 ± 2 kJ/mol   ΔE = 90 ± 2 kJ/mol

C[CH:2](N=[CH2:1])[C:3](N)=[S:4] → C[C:2]1=N[CH2:1][S:4][CH:3]1N (rearrangement): broken C2-H5; formed C1-S4, C3-H5; barrier 232 ± 2 kJ/mol   ΔE = -21 ± 2 kJ/mol

C=N[CH:1](C)C(N)=[S:2] → C=N/[C:1](C)=C(\N)[SH:2] ([1,3] hydrogen shift): broken C1-H3; formed S2-H3; barrier 241 ± 2 kJ/mol   ΔE = 52 ± 2 kJ/mol

C[CH:2](N=[CH2:1])[C:3](=S)[NH2:4] → C/[CH:2]=N/[CH3:1].S=[C:3]=[NH:4] (fragmentation): broken C2-C3, N4-H5; formed C1-H5; barrier 261 ± 2 kJ/mol   ΔE = 70 ± 2 kJ/mol

NCC(=O)[C:1](F)([Cl:2])[O:3][F:4] → NCC(=O)[C:1](F)([O:3][Cl:2])[F:4] (rearrangement): broken C1-Cl2, O3-F4; formed C1-F4, Cl2-O3; barrier 128 ± 3 kJ/mol   ΔE = -191 ± 3 kJ/mol

C=C1C[C@:1]2([CH3:2])C[C@@H](C[O:3]2)C1=O → C=C1C[C:1](=[CH2:2])CC(C[OH:3])C1=O (rearrangement): broken C1-O3, C2-H4; formed O3-H4; barrier 281 ± 2 kJ/mol   ΔE = 49 ± 2 kJ/mol

C=C1C[C@@]2(C)OC[C@H:2]([CH2:1]2)[C:3]1=O → C=C(CC1(C)OC[CH:2]=[CH:1]1)[CH:3]=O (rearrangement): broken C1-H4, C2-C3; formed C3-H4; barrier 352 ± 2 kJ/mol   ΔE = 96 ± 2 kJ/mol

CCO/C(N=[C:2]=O)=C(\C)C=[CH2:1] → CCOC1=N[C:2](=O)[CH2:1]C=C1C (ring closure (ring of 6)): formed C1-C2; barrier 82 ± 3 kJ/mol   ΔE = -88 ± 3 kJ/mol

C=C/[C:1](C)=C(\N=C=O)[O:2][CH2:3][CH3:4] → C=C[CH:1](C)C(N=C=O)=[O:2].[CH2:3]=[CH2:4] (loss of ethylene): broken O2-C3, C4-H5; formed C1-H5; barrier 174 ± 3 kJ/mol   ΔE = 27 ± 3 kJ/mol

C=[CH:1]/C(C)=C(\N=[C:2]=O)OCC → C=[C:1]=C(C)/C(=N\[CH:2]=O)OCC ([1,5] hydrogen shift): broken C1-H3; formed C2-H3; barrier 186 ± 3 kJ/mol   ΔE = 83 ± 3 kJ/mol

C=C/C(C)=[C:1](\N=[C:2]=O)[O:3][CH2:4]C → C=CC(C)=[C:1]=N[CH:2]=O.C[CH:4]=[O:3] (loss of acetaldehyde): broken C1-O3, C4-H5; formed C2-H5; barrier 251 ± 3 kJ/mol   ΔE = 148 ± 3 kJ/mol

CCO/[C:2](N=[C:3]=[O:4])=C(\C)C=[CH2:1] → CCO[C:2]12N=[C:3]1[O:4][CH2:1]C=C2C (rearrangement): formed C1-O4, C2-C3; barrier 349 ± 3 kJ/mol   ΔE = 228 ± 3 kJ/mol

CCO/C(N=[C:3]=O)=[C:2](\C)C=[CH2:1] → CCO/C(=N/[CH:3]=O)[C:2]1(C)C=[CH:1]1 (rearrangement): broken C1-H4; formed C1-C2, C3-H4; barrier 353 ± 3 kJ/mol   ΔE = 166 ± 3 kJ/mol

CC(Br)C(O)[OH:1].O=C(CF)[CH:3]=[O:2] → C[C@@H](Br)[C@@H](O)[O:1][C@H:3](C(=O)CF)[OH:2] (addition): broken O1-H4; formed O1-C3, H4-O2; barrier 148 ± 4 kJ/mol   ΔE = -72 ± 4 kJ/mol

CC(Br)C(O)[OH:1].O=C[C:2](CF)=[O:3] → C[C@@H](Br)[C@@H](O)[O:1][C@@:2](C=O)(CF)[OH:3] (addition): broken O1-H4; formed O1-C2, H4-O3; barrier 167 ± 4 kJ/mol   ΔE = -58 ± 4 kJ/mol

C[CH:1](Br)C(O)O.O=C(CF)[CH:3]=[O:2] → C[C@@:1](Br)(C(O)O)[C@H:3](C(=O)CF)[OH:2] (addition): broken C1-H4; formed C1-C3, H4-O2; barrier 334 ± 9 kJ/mol   ΔE = -72 ± 4 kJ/mol

CC(Br)C(O)[OH:1].O=C[C:2](=O)[CH2:3]F → C[C@@H](Br)[C@@H](O)[O:1][C:2](=O)C=O.F[CH3:3] (exchange): broken O1-H4, C2-C3; formed O1-C2, H4-C3; barrier 335 ± 4 kJ/mol   ΔE = -36 ± 4 kJ/mol

O=C(CF)[CH:3]=[O:2].OC(O)C(Br)[CH3:1] → O=C(CF)[C@H:3]([CH2:1][C@@H](Br)C(O)O)[OH:2] (addition): broken C1-H4; formed C1-C3, H4-O2; barrier 342 ± 4 kJ/mol   ΔE = -69 ± 4 kJ/mol

C#C[CH:1](C(C)=[NH:2])C(C)C → C#C/[C:1](=C(\C)[NH2:2])C(C)C ([1,3] hydrogen shift): broken C1-H3; formed N2-H3; barrier 263 ± 3 kJ/mol   ΔE = -7 ± 3 kJ/mol

CC(C)[CH:2](C#[CH:1])[C:3](=N)[CH3:4] → CC(C)[CH:2]=C=[CH2:1].N=[C:3]=[CH2:4] (fragmentation): broken C2-C3, C4-H5; formed C1-H5; barrier 307 ± 3 kJ/mol   ΔE = 138 ± 3 kJ/mol

C#C[CH:1](C(C)C)[C:2](C)=[NH:3] → C#C[CH2:1]C(C)C.C[C:2]#[N:3] (fragmentation): broken C1-C2, N3-H4; formed C1-H4; barrier 397 ± 3 kJ/mol   ΔE = 22 ± 3 kJ/mol

C#CC(C(C)C)[C:1]([CH3:2])=[NH:3] → C#CC(C(C)C)[C:1]#[N:3].[CH4:2] (loss of methane): broken C1-C2, N3-H4; formed C2-H4; barrier 423 ± 3 kJ/mol   ΔE = 30 ± 3 kJ/mol